Calculated reactions (gas phase, no zero-point energy; relative to separate molecules)

reaction, barrier (kcal/mol)
C=CC=C.COC=C=O >> C=C[C@@H]1CC(=O)[C@@H]1OC  10 ± 1
C=C=O.C=CC=C >> C=CC1CC(=O)C1  22 ± 1
C=C=O.C=CC=C >> C=CC1CCC1=O  30 ± 1
C=C=O.C=CC=C >> C=C=CCC(=C)O  39 ± 1
C=C=O.C=CC=C >> C#COC(C)C=C  47 ± 1
C=CC=C.CC(=O)C=C=O >> CC(=O)C1CC=CCC1=O  27 ± 2
C=CC=C.CC(=O)C=C=O >> CC1(C=C=O)CC=CCO1  36 ± 1
C=CC=C.CC(=O)C=C=O >> C=CC(C)OC(C)=C=C=O  45 ± 1
C=CC=C.CC(=O)C=C=O >> C=CC(C)OC#CC(C)=O  45 ± 1
C=CC=C.NCC=C=O >> C=C[C@@H]1CC(=O)[C@H]1CN  22 ± 1
C=CC=C.NCC=C=O >> C=CC(C)C(=O)/C=C/N  39 ± 1
C=CC=C.NCC=C=O >> C=CC(C)OC#CCN  46 ± 1
C=CC=C.CC(=O)CC=C=O >> CC1(CC=C=O)CC=CCO1  30 ± 1
C=CC=C.CC(=O)CC=C=O >> CC(=O)CC1CC=CCC1=O  30 ± 1
C=CC=C.CC(=O)CC=C=O >> C=CCCOC(=C)CC=C=O  48 ± 1
C=CC=C.CS(=O)C=C=O >> C=CC1CC([O-])=C[S+](C)O1  30 ± 1
C=CC=C.CS(=O)C=C=O >> CS(=O)C1CC=CCC1=O  32 ± 1
C=CC=C.CS(=O)C=C=O >> C=CC1CO[S+](C)C=C1[O-]  33 ± 1
C=CC=C.CS(=O)C=C=O >> C=C=CC/C(O)=C/S(C)=O  37 ± 1
C=CC=C.CS(=O)C=C=O >> C=CC(C)O[S+](C)C#C[O-]  45 ± 1
C=CC=C.CS(=O)C=C=O >> C=CCCO[S+](C)C#C[O-]  50 ± 1
C=CC=C.O=C=COC(F)(F)F >> C=C[C@@H]1C[C@@H](OC(F)(F)F)C1=O  17 ± 1
C=CC=C.O=C=Cc1ccncc1 >> C=C[C@@H]1CC(=O)C=C2C=CN=C[C@@H]21  26 ± 1
C=CC=C.O=C=Cc1ccncc1 >> C=C[C@@H]1C[C@@H]2C=NC=CC2=CC1=O  32 ± 1
C=CC=C.O=C=Cc1ccncc1 >> C/C=C\Cc1cc(C=C=O)ccn1  44 ± 2